Easiest reactions found, calculated (gas phase, no zero-point energy; from a machine-learned potential)

Start: C=C(C)C[O-]

| product | barrier (eV) | reaction energy (eV) | kind |
|---|---|---|---|
| C=C([CH2-])CO | 0.78 ± 0.01 | 0.35 ± 0.01 | [1,4] hydrogen shift |
| [CH-]=C(C)CO | 0.88 ± 0.01 | 0.75 ± 0.01 | [1,4] hydrogen shift |
| C[C@@H]1C[C@@H]1[O-] | 1.32 ± 0.01 | 0.24 ± 0.01 |  |
| [CH2-]/C(C)=C\O | 2.12 ± 0.01 | 0.48 ± 0.09 | [1,2] hydrogen shift |
| [CH2-]/C(C)=C/O | 2.17 ± 0.01 | 0.82 ± 0.09 | [1,2] hydrogen shift |
| C[C-]1COC1 | 2.43 ± 0.01 | 1.86 ± 0.01 | ring closure (ring of 4) |